Easiest reactions found, calculated (gas phase, electronic energies; reactants and products apart; from a machine-learned potential)

Reactant: CSNO/C=C\[C@H]1S[C@@H]1S
Product: CSN[C@@H](C=O)[C@H]1S[C@@H]1S
Barrier: 79 ± 9 kJ/mol
Reaction energy: -177 ± 3 kJ/mol

Reactant: CSNO/C=C\[C@H]1S[C@@H]1S
Product: CSNO/C=C\C(S)C=S
Barrier: 149 ± 3 kJ/mol
Reaction energy: 11 ± 3 kJ/mol

Reactant: CSNO/C=C\[C@H]1S[C@@H]1S
Product: CSNO/C=C\[CH-]/[S+]=C\S
Barrier: 206 ± 9 kJ/mol
Reaction energy: 130 ± 3 kJ/mol

Reactant: CSNO/C=C\[C@H]1S[C@@H]1S
Product: CSNOC/C=C/SC=S
Barrier: 239 ± 3 kJ/mol
Reaction energy: 7 ± 3 kJ/mol

Reactant: CSNO/C=C\[C@H]1S[C@@H]1S
Product: CSNO/C=C\CSC=S
Barrier: 290 ± 3 kJ/mol
Reaction energy: -20 ± 3 kJ/mol

Reactant: C=c1onc(C)c1=C.CC1=C(C#N)N1
Product: C=C1NC1=C=NCc1c(C)noc1C
Barrier: 105 ± 4 kJ/mol
Reaction energy: -95 ± 4 kJ/mol

Reactant: C=CO/N=C/Cl.NC(F)Cl
Product: C=CO/N=C/NC(F)Cl.Cl
Barrier: 173 ± 3 kJ/mol
Reaction energy: -32 ± 3 kJ/mol

Reactant: CCC(N)/N=C/NS
Product: CCC(N)N/C=N/S
Barrier: 190 ± 2 kJ/mol
Reaction energy: -8 ± 2 kJ/mol

Reactant: CCC(N)/N=C/NS
Product: CCC(N)N(S)C=N
Barrier: 207 ± 2 kJ/mol
Reaction energy: -8 ± 2 kJ/mol

Reactant: CCC(N)/N=C/NS
Product: CCC=N.N=CNS
Barrier: 262 ± 2 kJ/mol
Reaction energy: 76 ± 2 kJ/mol

Reactant: CCC(N)/N=C/NS
Product: CC/C=N/C(N)NS
Barrier: 263 ± 2 kJ/mol
Reaction energy: 15 ± 2 kJ/mol

Reactant: CCC(N)/N=C/NS
Product: C=C.N/C=N/CNS
Barrier: 278 ± 2 kJ/mol
Reaction energy: 107 ± 2 kJ/mol

Reactant: CCC(N)/N=C/NS
Product: CC.N=C/N=C/NS
Barrier: 427 ± 2 kJ/mol
Reaction energy: 69 ± 2 kJ/mol

Reactant: C=C(O)C[C@H](C)N[C@H](O)F
Product: C=C(O)CC(C)NC=O.F
Barrier: 111 ± 3 kJ/mol
Reaction energy: -10 ± 3 kJ/mol

Reactant: C=C(O)C[C@H](C)N[C@H](O)F
Product: C=C(O)CC(C)N.O=CF
Barrier: 160 ± 3 kJ/mol
Reaction energy: 47 ± 3 kJ/mol

Reactant: C=C(O)C[C@H](C)N[C@H](O)F
Product: C/C=N/C(O)F.C=C(C)O
Barrier: 200 ± 3 kJ/mol
Reaction energy: 77 ± 3 kJ/mol

Reactant: C=C(O)C[C@H](C)N[C@H](O)F
Product: C/C=N\C(O)F.C=C(C)O
Barrier: 211 ± 3 kJ/mol
Reaction energy: 90 ± 3 kJ/mol

Reactant: C=C(O)C[C@H](C)N[C@H](O)F
Product: CC(=O)C[C@H](C)N[C@H](O)F
Barrier: 260 ± 3 kJ/mol
Reaction energy: -44 ± 3 kJ/mol

Reactant: C=C(O)C[C@H](C)N[C@H](O)F
Product: C=C(O)CC(C)/N=C\F.O
Barrier: 261 ± 3 kJ/mol
Reaction energy: 74 ± 3 kJ/mol

Reactant: C=C(O)C[C@H](C)N[C@H](O)F
Product: C[C@H]1C[C@@](C)(O)N1[C@H](O)F
Barrier: 265 ± 3 kJ/mol
Reaction energy: 12 ± 3 kJ/mol

Reactant: C=C(O)C[C@H](C)N[C@H](O)F
Product: C=C(C)O.C=CNC(O)F
Barrier: 266 ± 3 kJ/mol
Reaction energy: 95 ± 3 kJ/mol

Reactant: C=CC(C#CF)ON
Product: C=CC=C=CF.N=O
Barrier: 159 ± 2 kJ/mol
Reaction energy: 25 ± 2 kJ/mol

Reactant: C=CC(C#CF)ON
Product: NO[C@H]1C2=C(F)C[C@@H]21
Barrier: 229 ± 9 kJ/mol
Reaction energy: 89 ± 2 kJ/mol

Reactant: C=CC(C#CF)ON
Product: C#C.NOC=C=CF
Barrier: 247 ± 2 kJ/mol
Reaction energy: 97 ± 2 kJ/mol

Reactant: C=CC(C#CF)ON
Product: C=CC(N)OC#CF
Barrier: 406 ± 3 kJ/mol
Reaction energy: -108 ± 2 kJ/mol